[4+2] cycloaddition, calculated (electronic energies, gas phase; relative to separate molecules; machine-learned potential)

reaction energy in kcal/mol
OC1=CC1.c1ccncc1 | O[C@@]12C[C@@H]1[C@@H]1C=C[C@H]2C=N1 | -25.8 ± 0.7
O=CC1=CC1.c1cc[nH]c1 | C1=C[C@@H]2[C@@H]3CC3=CO[C@@H]2N1 | -12.0 ± 0.7
CC(=O)CC1=CC1.c1cc[nH]c1 | CC(=O)C[C@@]12C[C@@H]1[C@H]1C=C[C@@H]2N1 | -26.5 ± 0.8
Fc1ccc(C2=CC2)cc1.c1c[nH]cn1 | FC1=CC=C(C2=CC2)[C@@H]2[C@H]1[C@@H]1N=C[C@H]2N1 | 25.6 ± 1.1
C=CC=C.CS(=O)(=O)C1=CC1 | CS(=O)(=O)[C@@]12CC=CC[C@@H]1C2 | -78.8 ± 0.8
C1=C(c2cccs2)C1.c1c[nH]cn1 | C1=N[C@@H]2N[C@H]1[C@H]1C[C@@]21c1cccs1 | -23.8 ± 0.9
C#C/N=C(\C)S.CC#CC#N | CC#CC1=NC=C=NC1(C)S | 5.4 ± 0.8
CS(=O)(=O)C1=CC1.Nc1ccccc1 | CS1(=O)=C2CC2C2C(N)=CC=CC2O1 | 21.8 ± 1.0
C=CC(=C)C.C=CCC1=CC1 | C=CC[C@@]12CC=C(C)C[C@@H]1C2 | -69.8 ± 0.4
C=CC(=C)C.O=C(O)CC1=CC1 | CC1=CC[C@@]2(CC(=O)O)C[C@H]2C1 | -70.5 ± 0.5